Calculated relative energies of isomers, kcal/mol (gas phase, electronic energies; best shapes found; machine-learned potential, ±0.6 kcal/mol)

isomer,energy
CCC1=CCCCS1,0.0
C/C=C1/CCCCS1,0.6
C/C=C1\CCCCS1,1.7
S=C1CCCCCC1,2.1
C=CC1CCCCS1,4.8
C1CCC2(CC2)SC1,8.8
CC1CCSC12CC2,11.9
C1CC[S+]([C-]2CC2)C1,75.2

isomer,energy
N/N=C\C(=O)SCCC=O,0.0
N/N=C\C(=O)SC/C=C\O,6.7
NN=C=C1OC(O)CCS1,30.2
CCSC(=C=NN)OC=O,30.2
NN=C=C(O)SCCC=O,39.5
NN=C=C(O)SC/C=C/O,46.2
C=CC(O)OC(S)=C=NN,54.0

isomer,energy
C=C(N)C(=O)OS(C)=O,0.0
CS(=O)(=O)CC(N)=C=O,14.8
C=S(=O)(O)CC(N)=C=O,60.4
CS1(=O)(O)CC(=N)C1=O,65.3
CS1(=O)(O)CC(=C=O)N1,71.4

isomer,energy
N/C=C(/O)C(=O)CO,0.0
NCC(=O)C(=O)CO,2.1
NCC1(O)OCC1=O,13.5
O=C1CNC1(O)CO,14.4